Calculated relative energies of isomers, kJ/mol (gas phase, no zero-point energy; best shapes found; machine-learned potential)

| isomer | energy |
|---|---|
| NC(=O)CC(=O)COS(=O)(=O)O | 0 |
| NC(=O)/C=C(/O)COS(=O)(=O)O | 24 ± 4 |
| NC(=O)C/C(O)=C/OS(=O)(=O)O | 35 ± 4 |
| N=C(O)CC(=O)COS(=O)(=O)O | 57 ± 4 |
| NC(=O)/C=C1\COS(=O)(O)(O)O1 | 196 ± 4 |

| isomer | energy |
|---|---|
| CC(=O)OCC(=O)CN | 0 |
| CC(=O)OC/C(O)=C\N | 34 ± 3 |
| CC(=O)O/C=C(\O)CN | 39 ± 3 |
| CC(=O)O/C=C(/O)CN | 44 ± 3 |
| CC1(O)OC/C(=C/N)O1 | 62 ± 3 |
| CC1(O)OC=C(CN)O1 | 72 ± 3 |
| C=C1OCC(O)(CN)O1 | 75 ± 3 |
| C=C(O)OCC(=O)CN | 116 ± 3 |

| isomer | energy |
|---|---|
| CCC/C(O)=C/C(=O)OC | 0 |
| CCCC(=O)CC(=O)OC | 14 ± 2 |
| CC/C=C(\O)CC(=O)OC | 45 ± 2 |
| CC/C=C1\CC(O)(OC)O1 | 159 ± 2 |

| isomer | energy |
|---|---|
| CO/C(=N/N)C1=CB1 | 0 |
| CO/C(N=N)=C1\BC1 | 109 ± 2 |
| COC1=NNC12BC2 | 115 ± 2 |
| C=[BH-]C1=[NH+]N=C1OC | 137 ± 2 |

| isomer | energy |
|---|---|
| NCC(=O)COS(=O)(=O)O | 0 |
| N/C=C(/O)COS(=O)(=O)O | 39 ± 3 |
| NCC(=O)C[OH+]S(=O)(=O)[O-] | 61 ± 3 |
| N/C=C1/COS(=O)(O)(O)O1 | 213 ± 3 |

| isomer | energy |
|---|---|
| CC(=O)OCC(=O)CC(C)(C)C | 0 |
| CC(=O)OC/C(O)=C/C(C)(C)C | 38 ± 2 |
| CC(=O)O/C=C(/O)CC(C)(C)C | 50 ± 2 |
| C=C1OCC(O)(CC(C)(C)C)O1 | 95 ± 2 |